Easiest reactions found, calculated (gas phase, no zero-point energy; products apart; closed-shell steps only; ±2 kJ/mol)

reaction, barrier, reaction energy (kJ/mol)
NC1=NC[C@]12C[C@@H]2S >> C=N/C(N)=C1\CC1S  174  62
NC1=NC[C@]12C[C@@H]2S >> NC1=C(CC=S)CN1  184  19
NC1=NC[C@]12C[C@@H]2S >> NC1=NCC1CC=S  241  -30
NC1=NC[C@]12C[C@@H]2S >> CC1(C=S)CN=C1N  243  -43
NC1=NC[C@]12C[C@@H]2S >> N=C1NC[C@]12C[C@@H]2S  257  1
NC1=NC[C@]12C[C@@H]2S >> NC1=NC=C1CCS  322  92
NC1=NC[C@]12C[C@@H]2S >> N=C=NC[C@H]1C[C@@H]1S  388  -18
C/N=C1/CCC(O)C1 >> C=C(CCC=O)NC  208  32
C/N=C1/CCC(O)C1 >> C/N=C1\C=CCC1.O  262  40
C/N=C1/CCC(O)C1 >> CN=C1CC=CC1.O  298  51
C/N=C1/CCC(O)C1 >> CNC1=CCC(O)C1  306  5
C/N=C1/CCC(O)C1 >> C/N=C(\C)CCC=O  364  20
C/N=C1/CCC(O)C1 >> CC/C(CC=O)=N/C  364  35
CP[C@H]1CCCS[C@H](C)S1 >> C/P=C/CCCSC(C)S  258  64
COC1(C(=O)F)CCNC1 >> C=NCC/C(OC)=C(\O)F  211  141
COC1(C(=O)F)CCNC1 >> C=O.O/C(F)=C1/CCNC1  276  136
COC1(C(=O)F)CCNC1 >> COC1(C(=O)F)[CH-]C[NH2+]C1  291  255
COC1(C(=O)F)CCNC1 >> CO.O=C(F)C1=CNCC1  306  15